[1,4] hydrogen shift, calculated (electronic energies, gas phase; closed-shell steps only; machine-learned potential)

reaction energy in kcal/mol
C#CCCC(=N)[O-]>>[CH-]=C=CCC(N)=O  12.4 ± 0.5
CC/N=C(\N)C(=N)NO>>CC/N=C([NH-])/C(N)=[NH+]/O  21.9 ± 0.7
C=C(OC)N(O)C=O>>CO/C(C)=[N+](/[O-])C=O  15.2 ± 0.6
C=C(CS)/C(N)=N/SC>>C/[S+]=N/C(N)=C(/C)C[S-]  42.7 ± 2.1
CCNSC(C)=C=O>>CC/N=[S+]/C(C)=C/[O-]  12.6 ± 0.6
CC1=C(Br)C=CCN1N>>C[C-]1C(Br)=CCC[N+]1=N  6.5 ± 0.6
C=C(C)C(=C=N)NCC>>CC[N-]C(C#[NH+])=C(C)C  35.6 ± 0.7
C=C(CS)/C(N)=N/SC>>C/[S+]=N/C([NH-])=C(/C)CS  45.1 ± 2.1
CC1=C(Br)C=CCN1N>>CC1=[N+]([NH-])CC=CC1Br  7.0 ± 0.6